Calculated relative energies of isomers, kcal/mol (electronic energies, gas phase; best shapes found; ±0.6 kcal/mol)

| isomer | energy |
|---|---|
| CC1(C)CCCC1N | 0.0 |
| CC1(CN)CCCC1 | 2.8 |
| C[C@H]1CC[C@@H](CN)C1 | 2.8 |
| CC1CCCCNC1 | 9.2 |
| C=C(C)CCCCN | 17.6 |